Calculated start, saddle point and product (electronic energies, gas phase; machine-learned potential, ±3 kJ/mol)

CO[C@](NF)(B(C)N)[C@H](C)Cl → CB(N)F.COC(=N)C(C)Cl

Start (Å)
C 1.398 1.957 -0.442
O 0.605 1.200 0.447
C -0.000 -0.031 -0.033
N 0.140 -0.290 -1.439
F -0.708 0.648 -2.117
B -1.576 0.014 0.351
C -2.652 -0.964 -0.246
N -1.917 0.986 1.280
C 0.778 -1.130 0.721
C 2.234 -1.263 0.317
Cl -0.007 -2.734 0.570
H 2.298 1.424 -0.766
H 1.715 2.834 0.116
H 0.835 2.278 -1.319
H 1.050 0.002 -1.782
H -2.349 -1.391 -1.199
H -3.610 -0.458 -0.380
H -2.818 -1.798 0.438
H -2.854 1.123 1.612
H -1.237 1.643 1.622
H 0.707 -0.870 1.773
H 2.750 -0.316 0.466
H 2.717 -2.017 0.935
H 2.328 -1.578 -0.722

Saddle point (Å), 100 kJ/mol above the start
C 1.473 1.929 -0.457
O 0.807 1.082 0.456
C 0.191 -0.081 -0.083
N 0.154 -0.268 -1.425
F -1.290 0.716 -1.709
B -1.547 0.143 0.014
C -2.573 -1.021 -0.217
N -1.851 1.211 0.874
C 0.747 -1.252 0.747
C 2.254 -1.374 0.604
Cl 0.012 -2.817 0.326
H 2.289 1.409 -0.971
H 1.894 2.737 0.133
H 0.784 2.351 -1.192
H 0.625 0.442 -1.979
H -2.286 -1.681 -1.030
H -3.535 -0.570 -0.477
H -2.719 -1.627 0.676
H -2.759 1.307 1.289
H -1.184 1.913 1.132
H 0.473 -1.052 1.780
H 2.732 -0.433 0.871
H 2.625 -2.156 1.262
H 2.512 -1.639 -0.421

Product (Å), -368 kJ/mol from the start
C 1.405 2.081 -0.792
O 1.329 1.109 0.247
C 0.947 -0.137 -0.129
N 0.608 -0.548 -1.274
F -1.881 1.523 -1.120
B -2.256 0.490 -0.333
C -2.904 -0.768 -0.993
N -2.026 0.640 1.037
C 1.056 -1.039 1.077
C 2.480 -1.543 1.235
Cl -0.067 -2.414 0.967
H 2.104 1.762 -1.565
H 1.771 2.987 -0.323
H 0.420 2.258 -1.225
H 0.613 0.190 -1.971
H -2.154 -1.271 -1.606
H -3.725 -0.482 -1.651
H -3.276 -1.488 -0.267
H -2.246 -0.080 1.698
H -1.601 1.461 1.429
H 0.752 -0.467 1.950
H 3.159 -0.696 1.321
H 2.565 -2.159 2.127
H 2.757 -2.138 0.367

Changing bonds at start, saddle and product (Å; atoms numbered as listed): C3–B6 1.62, 1.75, 3.27; N4–F5 1.43, 1.77, 3.24; F5–B6 2.69, 1.83, 1.35


COC(C)(F)OCCP → CC(=O)F.COCCP

Start (Å)
C -2.660 -1.337 -0.285
O -1.349 -0.830 -0.494
C -1.085 0.407 0.061
C -1.938 1.536 -0.458
F -1.303 0.305 1.437
O 0.225 0.712 -0.163
C 1.176 -0.196 0.404
C 2.518 0.127 -0.212
P 3.830 -0.982 0.491
H -3.402 -0.748 -0.823
H -2.655 -2.346 -0.682
H -2.905 -1.364 0.774
H -1.834 1.596 -1.538
H -2.980 1.376 -0.197
H -1.599 2.463 -0.007
H 1.196 -0.054 1.486
H 0.886 -1.223 0.190
H 2.475 -0.060 -1.286
H 2.757 1.177 -0.061
H 4.932 -0.334 -0.108
H 3.995 -0.310 1.724

Saddle point (Å), 282 kJ/mol above the start
C -2.016 -1.134 0.051
O -0.920 -0.287 -0.289
C -0.928 1.115 0.160
C -1.862 1.935 -0.700
F -1.529 1.042 1.456
O 0.304 1.432 0.196
C 0.915 -0.601 0.522
C 2.119 -0.330 -0.287
P 3.348 -1.699 0.092
H -2.922 -0.767 -0.429
H -1.783 -2.120 -0.343
H -2.160 -1.174 1.128
H -1.504 1.920 -1.725
H -2.880 1.554 -0.656
H -1.855 2.956 -0.329
H 0.877 -0.226 1.532
H 0.541 -1.612 0.414
H 1.887 -0.424 -1.348
H 2.513 0.660 -0.095
H 4.457 -1.050 -0.491
H 3.680 -1.274 1.399

Product (Å), -2 kJ/mol from the start
C -1.958 -1.249 0.568
O -0.918 -0.737 -0.240
C -0.449 1.903 0.868
C -0.924 2.487 -0.415
F -1.494 1.630 1.687
O 0.654 1.673 1.227
C 0.326 -1.320 0.099
C 1.376 -0.830 -0.874
P 3.034 -1.531 -0.426
H -2.876 -0.747 0.274
H -2.071 -2.327 0.420
H -1.766 -1.053 1.626
H -0.075 2.835 -0.993
H -1.449 1.705 -0.960
H -1.616 3.301 -0.217
H 0.591 -1.041 1.127
H 0.247 -2.412 0.056
H 1.126 -1.177 -1.877
H 1.398 0.257 -0.877
H 3.779 -0.841 -1.407
H 3.349 -0.606 0.593

Bond lengths, start to saddle to product (Å; atoms in order): O2–C3 1.38, 1.47, 2.90; O6–C7 1.43, 2.15, 3.22; O2–C7 2.75, 2.03, 1.42


C=C1C2CC(F)=NCN12 → C=N[C@@]1(F)CC2=N[C@H]2C1 ([3,3] sigmatropic shift)

Start (Å)
C -1.574 -1.778 0.179
C -0.976 -0.790 -0.462
C 0.122 -0.239 -1.235
C 1.485 -0.159 -0.587
C 1.392 0.453 0.770
F 2.487 0.208 1.507
N 0.494 1.158 1.272
C -0.684 1.456 0.479
N -0.980 0.588 -0.657
H -2.423 -1.593 0.821
H -1.225 -2.792 0.058
H 0.111 -0.288 -2.315
H 1.943 -1.144 -0.508
H 2.154 0.461 -1.186
H -1.547 1.427 1.141
H -0.580 2.476 0.107

Saddle point (Å), 193 kJ/mol above the start
C -0.610 -1.497 0.576
C -1.248 -0.676 -0.374
C -0.471 0.049 -1.351
C 0.968 0.025 -0.837
C 0.808 -0.343 0.637
F 1.819 -1.096 1.129
N 0.331 0.577 1.507
C -0.423 1.493 0.888
N -1.493 0.622 -0.343
H -0.207 -2.437 0.213
H -0.993 -1.530 1.587
H -0.708 0.146 -2.397
H 1.520 -0.765 -1.344
H 1.519 0.960 -0.953
H -1.079 2.079 1.520
H -0.013 2.041 0.043

Product (Å), 107 kJ/mol from the start
C -0.660 -1.352 0.546
C -1.291 -0.747 -0.639
C -0.447 -0.173 -1.647
C 0.836 0.146 -0.905
C 0.640 -0.449 0.527
F 1.721 -1.256 0.817
N 0.538 0.482 1.618
C -0.021 1.607 1.433
N -1.755 0.387 -0.962
H -0.366 -2.384 0.380
H -1.199 -1.242 1.482
H -0.494 -0.417 -2.694
H 1.672 -0.374 -1.369
H 1.089 1.204 -0.853
H -0.129 2.261 2.291
H -0.413 1.957 0.479

Bond lengths, start to saddle to product (Å; atoms in order): C8–N9 1.46, 1.85, 3.20; C1–C5 3.76, 1.83, 1.58